Calculated relative energies of isomers, kcal/mol (electronic energies, gas phase; best shapes found)

OCCc1cccs1  0.0
OC/C=C1/C=CCS1  15.9 ± 0.6
OC/C=C1\C=CCS1  17.3 ± 0.6
C1=C[C@H]2OCC[C@@H]2S1  25.0 ± 0.6
C1=CSC2(C1)CCO2  27.9 ± 0.6
C1=C2CCO[S+]2[CH-]C1  56.5 ± 0.6

COC1=CC(C)SCC1=O  0.0
C/C=C/C1(OC)SCC1=O  15.9 ± 0.7
C/C=C/C(OC)C(=O)C=S  25.7 ± 0.7
C=[O+]C(/C=C/C)/C(O)=C\[S-]  67.9 ± 2.1